Lowest calculated barriers found (gas phase, no zero-point energy; reactants and products apart; closed-shell steps only)

Start: CC1(C)[SiH2]C1=O

| product | barrier (kJ/mol) | reaction energy (kJ/mol) |
|---|---|---|
| C=C(C)C(=O)[SiH3] | 136 ± 2 | -89 ± 2 |

Start: C=C=NOC=C.CN1CC1P

| product | barrier (kJ/mol) | reaction energy (kJ/mol) |
|---|---|---|
| C=C=NOCCPC1CN1C | 324 ± 4 | -113 ± 3 |

Start: CON(CF)/C(C)=C/S

| product | barrier (kJ/mol) | reaction energy (kJ/mol) |
|---|---|---|
| C/C(CS)=N/CF.C=O | 131 ± 3 | -87 ± 3 |

Start: CC/C(Cl)=C(OC)\C(O)=C\Cl

| product | barrier (kJ/mol) | reaction energy (kJ/mol) |
|---|---|---|
| C/C=C(Cl)/C(OC)=C(/O)CCl | 160 ± 3 | -5 ± 3 |
| CC/C(Cl)=C(/OC)C(=O)CCl | 270 ± 3 | -24 ± 3 |
| C=C(Cl)/C(OC)=C(/O)C(C)Cl | 304 ± 3 | -9 ± 3 |

Start: C[BH2-]C(C=[N+](C)C)SC

| product | barrier (kJ/mol) | reaction energy (kJ/mol) |
|---|---|---|
| CBC(CSC)N(C)C | 54 ± 3 | -54 ± 3 |
| C.C[BH2-]C(/C=N/C)=[S+]\C | 332 ± 3 | +82 ± 3 |

Start: C=C[C@@H](O)[C@H](C)CNOCN

| product | barrier (kJ/mol) | reaction energy (kJ/mol) |
|---|---|---|
| C=C[C@@H](O)[C@H](C)C=N.NCO | 247 ± 3 | -85 ± 3 |
| C=C[C@@H](O)[C@H](C)CNO.C=N | 256 ± 3 | +75 ± 3 |
| C=C[C@@H](O)[C@H](C)NCOCN | 359 ± 3 | -118 ± 3 |
| C=CC=O.CCCNOCN | 382 ± 3 | +46 ± 3 |